Calculated barriers (electronic energies, gas phase; closed-shell steps only)

Reactant: CCC1(CS)CCCN1C
Product: C=S.CCC1CCCN1C
Barrier: 75.6 ± 0.7 kcal/mol

Reactant: CCC1(CS)CCCN1C
Product: CCC1(CS)C[CH-]C[NH+]1C
Barrier: 77.7 ± 0.7 kcal/mol

Reactant: CCC1(CS)CCCN1C
Product: CC.CN1CCC=C1CS
Barrier: 98.8 ± 2.1 kcal/mol

Reactant: CCC1(CS)CCCN1C
Product: CCCN(C)/C(=C\S)CC
Barrier: 107.4 ± 0.7 kcal/mol

Reactant: CC1CSC=C1F
Product: CC1=C(F)[CH-][SH+]C1
Barrier: 61.3 ± 0.5 kcal/mol

Reactant: CC1CSC=C1F
Product: C[C@@H]1C[C@@]1(F)C=S
Barrier: 63.5 ± 2.1 kcal/mol

Reactant: CC1CSC=C1F
Product: C[C@@H]1CS[C][C@@H]1F
Barrier: 63.6 ± 0.5 kcal/mol

Reactant: CC1CSC=C1F
Product: C[C@@H]1CS[C][C@H]1F
Barrier: 63.6 ± 0.5 kcal/mol

Reactant: CC1CSC=C1F
Product: CC(C)=C(F)C=S
Barrier: 71.9 ± 0.5 kcal/mol

Reactant: CC1CSC=C1F
Product: C=C(C)C(F)C=S
Barrier: 77.7 ± 0.5 kcal/mol